Partners for CC(=O)C=N: lowest calculated barriers found (gas phase, electronic energies; relative to separate molecules; ±0.6 kcal/mol)

| partner | products | barrier (kcal/mol) | reaction energy (kcal/mol) |
|---|---|---|---|
| nitric acid | CC(=O)C(N)O[N+](=O)[O-] | 3.8 | -16.0 |
| diazomethane | CC(=O)C1N=NCN1 | 10.0 | -32.1 |
| hydroxyborane | CC(C=N)OBO | 15.0 | -50.8 |
| vinyl alcohol | CC(O)(C=N)CC=O | 15.4 | -23.2 |
| methyl azide | CC(=O)C1NN=NN1C | 19.7 | -13.0 |
| isoprene | CC(=O)C1CC(C)=CCN1 | 24.1 | -33.0 |
| hydrazine | CC(O)(C=N)NN | 31.5 | -16.9 |
| hydrogen fluoride | CC(=O)C(N)F | 32.5 | -14.0 |
| ethanol | CCOC(C)(O)C=N | 33.3 | -12.9 |
| 1-methoxybutadiene | C=C/C=C/OCN/C=C(/C)O | 43.2 | -12.5 |